Computed reactions, easiest found (electronic energies, gas phase; reactants and products apart; machine-learned potential)

O=C=C=C(Br)C(=O)C1CO1
* O=C=C(Br)C(=C=O)CC=O, Ea = 37.7 ± 2.1 kcal/mol, reaction energy -29.3 ± 0.7 kcal/mol
* O=C=C1CO1.O=CC#CBr, Ea = 93.0 ± 0.7 kcal/mol, reaction energy 61.2 ± 0.7 kcal/mol

C[C@@H]1C[C@H]1[C@H](S)Br
* Br.C[C@@H]1C[C@H]1C=S, Ea = 28.8 ± 0.5 kcal/mol, reaction energy 15.0 ± 0.5 kcal/mol
* CCC[C@@H]1S[C@@H]1Br, Ea = 61.5 ± 0.5 kcal/mol, reaction energy -7.0 ± 0.5 kcal/mol
* C/C=C/CC(S)Br, Ea = 69.7 ± 0.5 kcal/mol, reaction energy -5.3 ± 0.5 kcal/mol

C=C(C)C(O)CC(=S)CC
* C/C=C1/C[C@@H](O)[C@@H](C)CS1, Ea = 47.0 ± 0.7 kcal/mol, reaction energy -18.0 ± 0.7 kcal/mol
* C=C(C)C(O)C/C(S)=C\C, Ea = 61.1 ± 0.7 kcal/mol, reaction energy 3.7 ± 0.7 kcal/mol
* CCC(=S)CC(C)(C)C=O, Ea = 65.5 ± 0.8 kcal/mol, reaction energy -9.2 ± 0.7 kcal/mol
* C=CC.CCC(=S)CC=O, Ea = 89.1 ± 0.7 kcal/mol, reaction energy 17.5 ± 0.7 kcal/mol

CC(P)=C1CC1.O=C1C=PC1
* CC(=P)C1(P2CC(=O)C2)CC1, Ea = 0.7 ± 0.8 kcal/mol, reaction energy -37.0 ± 0.8 kcal/mol